Computed reactions, easiest found (electronic energies, gas phase; products apart; closed-shell steps only; from a machine-learned potential)

From C=C(O)C(CO)CP(C)S

| product | barrier (kJ/mol) | reaction energy (kJ/mol) |
|---|---|---|
| C/C(O)=C/CP(C)S.C=O | 165 ± 3 | +76 ± 3 |
| CC(=O)C(CO)CP(C)S | 254 ± 3 | -49 ± 3 |
| C=C(O)C(C)CO.CP=S | 256 ± 3 | +79 ± 3 |
| C=PCC(CO)C(=C)O.S | 305 ± 3 | +174 ± 3 |

---

From COC1C(C)=C1C=N

| product | barrier (kJ/mol) | reaction energy (kJ/mol) |
|---|---|---|
| C=C1/C(=C\N)C1OC | 167 ± 2 | +19 ± 2 |
| C=O.CC1C=C1C=N | 203 ± 2 | +73 ± 2 |
| C=O.CC1=CC1C=N | 205 ± 2 | +60 ± 2 |
| CON/C=C1C=C\1C | 342 ± 2 | +193 ± 2 |

---

From C[C@H]1O[C@@H](O)C(=O)[C@H]1Cl

| product | barrier (kJ/mol) | reaction energy (kJ/mol) |
|---|---|---|
| C[C@@H](O)[C@H](Cl)C(=O)C=O | 197 ± 3 | +22 ± 3 |
| C[C@H]1O[C@H]2O[C@@]2(O)[C@H]1Cl | 216 ± 3 | +71 ± 3 |
| CC(=O)C(Cl)/C(O)=C\O | 337 ± 9 | +37 ± 3 |
| C[C@@H](OC=O)[C@H](Cl)C=O | 379 ± 9 | -23 ± 3 |

---

From C[C@]1(N)CC(=O)[C@](O)(C=N)C1

| product | barrier (kJ/mol) | reaction energy (kJ/mol) |
|---|---|---|
| C[C@@]1(N)C[C@@](O)(C=N)[C@@H]1C=O | 340 ± 3 | +89 ± 3 |
| CC(C)(N)CC(=O)C(=O)C=N | 391 ± 3 | +47 ± 3 |
| C#N.C[C@]1(N)CC(=O)[C@@H](O)C1 | 400 ± 4 | +51 ± 3 |